Loss of fluoromethane, calculated (gas phase, electronic energies; products apart; closed-shell steps only; machine-learned potential, ±0.5 kcal/mol)

(barrier, reaction energy; kcal/mol)
CPC(C)CF → C/C=P/C.CF: 85.7, 24.3
CPC(C)CF → C=CPC.CF: 103.6, 27.1
CSC(C)(F)C(C)=O → CC(=O)C(C)=S.CF: 82.7, 23.1
CSC(F)/C(N)=C(\C)Cl → C/C(Cl)=C(/N)C=S.CF: 87.7, 17.7
COC(F)C(N)=C=O → CF.NC(=C=O)C=O: 77.8, 4.3
CPC(C)CF → C/C=P\C.CF: 86.3, 24.9
O=CCCSCF → CF.O=CCC=S: 74.7, 23.9